Calculated reactions (electronic energies, gas phase; closed-shell steps only; from a machine-learned potential, ±0.6 kcal/mol)

product, barrier (kcal/mol)

CO/C(CCO)=N/CO
C=O.COC(=N)CCO	46.7  (loss of formaldehyde)
C=C(NCO)OC.C=O	48.3  (loss of formaldehyde)
CN(CO)C(=O)CCO	57.0  ([1,3] shift of a group)
C=N/C(=C\CO)OC.O	58.3  (loss of water)
C=C/C(=N\CO)OC.O	62.1  (loss of water)
C=C(/N=C/O)OC.CO	78.6  (loss of methanol)
CC1=C(N)CSCS1
C=C(N)C(C)=S.C=S	37.5  (retro-[4+2] cycloaddition)
CC1=C([NH3+])[CH-]SCS1	67.5  ([1,3] hydrogen shift)
C=C(N)C(C)SC=S	67.6
CC1SCSCC1=N	69.1  ([1,3] hydrogen shift)
C=C1SCSCC1=N.[H][H]	74.3  (loss of hydrogen)
CC1CC=C(Cl)OC1=N
CC(C#N)C/C=C(\O)Cl	52.0
C=CC(=O)Cl.CC=C=N	54.2  (retro-[4+2] cycloaddition)
CC(=C=N)CCC(=O)Cl	70.3
CC1=C(N)OC(Cl)=CC1	73.2  ([1,3] hydrogen shift)
CC(C=N)/C=C\C(=O)Cl	84.4
CC#CC/N=C(\CC(F)F)OC
C#CC.C=N/C(=C/C(F)F)OC	61.1
CC#CC/N=C(\C=C\F)OC.F	67.9  (loss of hydrogen fluoride)
C=C=C1CN1C(CC(F)F)OC	81.0
C=C(/N=C/C#CC)OC.FCF	91.2